Computed reactant, transition state and product (gas phase, no zero-point energy; ±0.5 kcal/mol)

[BH3-][N+]#C/C=C\CC#C → C#CC/C=C\C1=[NH+][BH2-]1

Start (Å)
C -1.39 0.37 -0.97
C -0.33 1.18 -1.13
C 0.94 0.87 -0.57
N 1.97 0.62 -0.12
C -1.37 -0.93 -0.21
C -2.43 -0.96 0.80
C -3.31 -0.95 1.61
H -2.33 0.66 -1.41
H -0.40 2.10 -1.69
H -0.40 -1.09 0.27
H -1.52 -1.75 -0.91
H -4.08 -0.96 2.35
B 3.37 0.24 0.48
H 3.69 -0.76 -0.12
H 3.16 0.05 1.65
H 4.07 1.19 0.26

Saddle point (Å), 47 kcal/mol above the start
C -1.13 0.26 -0.82
C 0.15 0.61 -0.63
C 1.11 -0.25 0.04
N 2.27 0.18 0.20
C -1.73 -1.05 -0.39
C -2.85 -0.85 0.52
C -3.78 -0.65 1.27
H -1.80 0.95 -1.30
H 0.49 1.59 -0.97
H -0.96 -1.66 0.09
H -2.08 -1.59 -1.27
H -4.58 -0.49 1.94
B 3.64 0.45 0.52
H 4.46 0.15 -0.29
H 3.87 0.97 1.56
H 2.56 1.28 -0.19

Product (Å), 8 kcal/mol from the start
C -1.03 0.34 -0.82
C 0.08 1.10 -0.89
C 1.33 0.69 -0.31
N 2.47 1.27 -0.28
C -1.13 -1.00 -0.17
C -2.22 -1.03 0.81
C -3.12 -1.02 1.60
H -1.94 0.72 -1.27
H 0.04 2.06 -1.39
H -0.19 -1.26 0.32
H -1.32 -1.76 -0.93
H -3.92 -1.03 2.31
B 2.42 -0.17 0.46
H 2.96 -1.06 -0.13
H 2.44 -0.13 1.65
H 2.76 2.16 -0.66

Changing bonds at start, saddle and product (Å; atoms numbered as listed): B13–H16 1.20, 1.54, 2.61; C3–B13 2.72, 2.67, 1.58; N4–H16 2.21, 1.20, 1.01


C[C@@]12C[C@H]1CCO[C@H]2O → C[C@@]1(C=O)C[C@H]1CCO

Start (Å)
C -0.67 0.38 1.55
C 0.50 0.39 0.59
C 1.68 -0.39 1.11
C 0.91 -0.92 -0.07
C -0.31 -1.68 -0.48
C -1.11 -0.59 -1.29
O -0.38 0.60 -1.61
C 0.34 1.31 -0.58
O -0.36 2.46 -0.21
H -0.56 1.21 2.25
H -1.63 0.51 1.06
H -0.70 -0.55 2.12
H 2.70 -0.10 0.88
H 1.55 -0.78 2.11
H 1.50 -0.70 -0.95
H -0.08 -2.54 -1.10
H -0.91 -2.02 0.36
H -2.02 -0.33 -0.76
H -1.39 -0.98 -2.27
H 1.30 1.56 -1.04
H -0.60 2.91 -1.02

Saddle point (Å), 32 kcal/mol above the start
C -0.60 0.53 1.59
C 0.62 0.47 0.70
C 1.68 -0.55 1.06
C 0.88 -0.83 -0.15
C -0.39 -1.52 -0.47
C -1.24 -0.54 -1.40
O -0.69 0.73 -1.55
C 0.71 1.50 -0.30
O -0.11 2.52 -0.31
H -0.53 1.39 2.24
H -1.52 0.63 1.01
H -0.68 -0.37 2.20
H 2.72 -0.32 0.89
H 1.47 -1.06 1.99
H 1.43 -0.59 -1.05
H -0.21 -2.44 -1.03
H -0.95 -1.79 0.42
H -2.25 -0.47 -0.97
H -1.33 -1.01 -2.38
H 1.59 1.54 -0.93
H -0.84 1.93 -0.89

Product (Å), -29 kcal/mol from the start
C -0.63 0.74 1.65
C 0.55 0.67 0.74
C 1.59 -0.42 0.91
C 0.73 -0.43 -0.30
C -0.34 -1.47 -0.51
C -1.52 -0.95 -1.32
O -1.14 -0.52 -2.62
C 1.09 1.98 0.30
O 0.61 3.05 0.58
H -0.36 1.26 2.57
H -1.45 1.29 1.20
H -0.99 -0.25 1.92
H 2.63 -0.15 0.80
H 1.38 -1.14 1.69
H 1.22 -0.12 -1.21
H 0.10 -2.32 -1.04
H -0.70 -1.85 0.45
H -2.01 -0.14 -0.78
H -2.25 -1.74 -1.47
H 2.00 1.91 -0.34
H -0.76 0.35 -2.55

Bond lengths, start to saddle to product (Å; atoms in order): O7–C8 1.45, 2.03, 4.44; O9–H21 0.96, 1.10, 4.36; O7–H21 2.39, 1.38, 0.96